[1,4] shift of a group, calculated (electronic energies, gas phase; closed-shell steps only)

(reaction energy, barrier; kcal/mol)
CSC(=C=O)C[N+](=O)[O-] | CS(=O)C(=C=O)CN=O | +11 ± 1 | 60 ± 1
COC(=O)C(N)=O | COC(=[NH2+])C(=O)[O-] | +24 ± 1 | 61 ± 1
CS(=O)C(=O)C(=O)[N+](=O)[O-] | CS(=O)(=O)C(=O)C(=O)N=O | -12 ± 2 | 63 ± 2
N[C@@H]1COCCO[C@@]1(O)F | [O-][C@@](O)(F)[C@H]1COCC[NH2+]1 | +21 ± 1 | 67 ± 1
NC(=O)C(=O)OC(F)(F)F | [NH2+]=C(OC(F)(F)F)C(=O)[O-] | +30 ± 1 | 70 ± 1
CCCC(C)([SiH3])C(=O)C#N | CCC/C(C)=C(\[O-])C#[N+][SiH3] | +27 ± 1 | 71 ± 1